Computed activation energies (gas phase, electronic energies; closed-shell steps only)

{
  "reactant": "CCN/C(C)=C(\\C)SC",
  "reactions_kcal_mol": [
    {
      "product": "CC/N=C(\\C)C(C)SC",
      "barrier": 58.6,
      "error": 0.6,
      "type": "[1,3] hydrogen shift"
    },
    {
      "product": "C.C=C(NCC)C(C)=S",
      "barrier": 62.5,
      "error": 2.1,
      "type": "loss of methane"
    },
    {
      "product": "C.CC/N=C(\\C)C(C)=S",
      "barrier": 77.0,
      "error": 0.6,
      "type": "loss of methane"
    },
    {
      "product": "[CH2-]/C([SH+]C)=C(/C)NCC",
      "barrier": 81.2,
      "error": 0.7,
      "type": "[1,3] hydrogen shift"
    },
    {
      "product": "C.CCN=C=C(C)SC",
      "barrier": 111.7,
      "error": 0.7,
      "type": "loss of methane"
    }
  ]
}